Loss of ketene: 10 computed examples (gas phase, electronic energies; products apart, ions in contact; closed-shell steps only; ±0.6 kcal/mol)

(barrier, reaction energy; kcal/mol)
C=C(O)C(CC)CNNC → C=C=O.CCCCNNC: 90.1, 17.5
C=C(O)CC1=NC1 → C=C=O.CC1=NC1: 92.1, 14.6
CC(=O)C1NCC1=O → C=C=O.OC1=CNC1: 61.6, 49.6
C=COC1(C)N=NCO1 → C=C=O.CC1=NNCO1: 50.4, 6.4
C#COC(O)=C=C=S → C=C=O.O=C=C=C=S: 20.3, -43.9
C#CO[C@@]1(C)C[C@H]1Cl → C=C=O.CC1=CC1Cl: 41.5, -2.3
CC(=O)OC1CSCS1 → C=C=O.OC1CSCS1: 76.0, 36.1
C=C(O)CC1=NC1 → C=C1CN1.C=C=O: 36.5, 22.7
CC(=O)CC#[N+]C(C)(C)C → C=C=O.C=C=[NH+]C(C)(C)C: 46.0, 37.9
CC(=O)N(S)C(=O)ON → C=C=O.NO/C(O)=N\S: 49.8, 48.1